Loss of acetic acid, calculated (gas phase, no zero-point energy; products apart; from a machine-learned potential)

barrier, reaction energy in kcal/mol
C=C(O)OC1(N)CCS1>>CC(=O)O.N=C1CCS1  20.0 ± 0.6  -19.1 ± 0.6
C=C(O)OC1(N)CCS1>>CC(=O)O.NC1=CCS1  27.6 ± 0.6  -8.9 ± 0.6
CC(=O)O[C@H](N)[C@H](C)O>>C/C(O)=C/N.CC(=O)O  34.8 ± 0.6  13.3 ± 0.6
CSOC(C)(O)Cl>>CC(=O)O.CSCl  48.3 ± 2.1  -12.8 ± 0.5